[R]CC(CO)C1CC1 (loss of formaldehyde): calculated barriers against R (electronic energies, gas phase; products apart; closed-shell steps only; lowest routes found; machine-learned potential)

R = bromo: OCC(CBr)C1CC1 → BrCCC1CC1.C=O

| R | barrier (kcal/mol) | reaction energy (kcal/mol) |
|---|---|---|
| phenyl | 92.8 ± 0.5 | 19.1 ± 0.5 |
| 2-hydroxyethyl | 93.5 ± 0.4 | 19.2 ± 0.4 |
| 4-chlorophenyl | 93.6 ± 1.0 | 20.2 ± 1.0 |
| cyano | 95.1 ± 0.7 | 19.8 ± 0.6 |
| 4-(trifluoromethyl)phenyl | 96.3 ± 1.2 | 20.4 ± 1.2 |
| bromo | 96.7 ± 0.6 | 19.4 ± 0.6 |